Lowest calculated barriers found (gas phase, no zero-point energy; relative to separate molecules; from a machine-learned potential, ±1.1 kcal/mol)

C=C=C1SC1=S.O=C1N(CCO)N2CP12

| product | barrier (kcal/mol) | reaction energy (kcal/mol) |
|---|---|---|
| C=C=C(S)C(=S)OCCN1C(=O)P2CN12 | 20 | -33 |